Calculated relative energies of isomers, kJ/mol (gas phase, electronic energies; best shapes found; ±1.8 kJ/mol)

| isomer | energy |
|---|---|
| OC1CCSN1 | 0 |
| OC1CNSC1 | 18 |
| CSNCC=O | 62 |